Computed reactions and their energies (gas phase, electronic energies; products apart; closed-shell steps only; from a machine-learned potential, ±0.8 kcal/mol)

CP(C)C/C(O)=C/CC(=O)O
- C=CC(O)CP(C)C.O=C=O: energy change 4.8 kcal/mol
- C=CC(=O)CP(C)C.O=CO: energy change 21.3 kcal/mol
- CP(C)CC(=O)CCC(=O)O: energy change -9.5 kcal/mol
- CP(C)CC1(O)CC=C(O)O1: energy change 14.9 kcal/mol
- CP(C)C/C(O)=C/C=C(O)O: energy change 21.3 kcal/mol
- C/C=C(\O)CP(C)C.O=C=O: energy change -3.2 kcal/mol
- CP(C)C/C(O)=C/C=C=O.O: energy change 35.8 kcal/mol
- CP(C)C.O=C=CCC(=O)O: energy change 21.2 kcal/mol